Substituent effects on [R]C(CO)COC(C)=O (loss of water), calculated (gas phase, no zero-point energy; products apart; closed-shell steps only; lowest routes found; from a machine-learned potential, ±0.5 kcal/mol)

R = chloro: CC(=O)OCC(Cl)CO → C=C(Cl)COC(C)=O.O

R,barrier / kcal/mol,reaction energy / kcal/mol
bromo,73.0,15.1
methyl,72.3,11.4
H,70.5,13.6
chloro,74.0,14.2
carboxymethyl,73.8,12.0